Computed reactions, easiest found (gas phase, electronic energies; products apart; closed-shell steps only)

# N#CC(Br)=C=C1CS1

| product | barrier (kcal/mol) | reaction energy (kcal/mol) | kind |
|---|---|---|---|
| C=[S+][C-]=C=C(Br)C#N | 43.4 ± 2.1 | 31.0 ± 0.6 | ring opening |
| N#CC#CC(=S)CBr | 47.7 ± 0.6 | -10.4 ± 0.6 |  |

---

# C=C1C[C@@H]2N[C@@H](C)[C@@H](Cl)N12

| product | barrier (kcal/mol) | reaction energy (kcal/mol) | kind |
|---|---|---|---|
| C=C=N[C@H](Cl)[C@H](C)NC=C | 58.5 ± 0.7 | 13.5 ± 0.7 |  |
| C#CC[C@@H]1N[C@@H](C)[C@@H](Cl)N1 | 77.8 ± 2.1 | 6.5 ± 0.7 |  |

---

# C/C=C1\ON1C(C)=S

| product | barrier (kcal/mol) | reaction energy (kcal/mol) | kind |
|---|---|---|---|
| CC(=S)N1C(=O)C1C | 12.8 ± 2.1 | -51.3 ± 0.6 | [1,3] shift of a group |

---

# O=C1COCSC1=O

| product | barrier (kcal/mol) | reaction energy (kcal/mol) | kind |
|---|---|---|---|
| O=C1COCS1.[C-]#[O+] | 38.5 ± 0.6 | -6.4 ± 0.6 | loss of carbon monoxide |
| C=S.O=C1COC1=O | 55.2 ± 0.6 | 28.4 ± 0.6 |  |
| O=CC(=O)COC=S | 57.8 ± 0.6 | 10.6 ± 0.6 |  |
| O=C=C(O)COC=S | 59.3 ± 0.6 | 24.4 ± 0.6 |  |
| O=C1SCOC=C1O | 66.9 ± 0.6 | -5.2 ± 0.6 | [1,3] hydrogen shift |
| O=C1COC1.O=C=S | 67.8 ± 0.7 | 3.1 ± 0.6 |  |

---

# CC/C=C(\CO)C(C)Cl

| product | barrier (kcal/mol) | reaction energy (kcal/mol) | kind |
|---|---|---|---|
| C=C/C(=C/CC)CO.Cl | 44.6 ± 0.7 | 18.2 ± 0.6 | loss of hydrogen chloride |
| CCC[C@@]1([C@H](C)Cl)CO1 | 72.0 ± 0.6 | 8.8 ± 0.6 |  |
| CCC[C@@]1([C@@H](C)Cl)CO1 | 73.4 ± 0.7 | 9.2 ± 0.6 |  |
| C=C(/C=C/C)C(C)Cl.O | 77.5 ± 0.6 | 8.0 ± 0.6 | loss of water |
| C.C=C/C(=C/O)C(C)Cl | 81.8 ± 0.6 | 15.9 ± 0.6 | loss of methane |
| C=O.CC/C=C/C(C)Cl | 91.4 ± 0.7 | 19.2 ± 0.6 | loss of formaldehyde |

---

# O=C(C#CCO)NOCS

| product | barrier (kcal/mol) | reaction energy (kcal/mol) | kind |
|---|---|---|---|
| OCC#CC1(O)NOCS1 | 31.9 ± 0.7 | 5.4 ± 0.7 |  |
| OCC#C/C(O)=N\OCS | 46.9 ± 0.7 | 3.8 ± 0.7 | [1,3] hydrogen shift |
| C=S.O=C(C#CCO)NO | 48.0 ± 0.7 | 18.0 ± 0.7 |  |
| N=C(O)C#CCO.O=CS | 48.0 ± 0.7 | -27.9 ± 0.7 |  |
| O=C(/C=C1\CO1)NOCS | 81.6 ± 0.7 | -1.0 ± 0.7 |  |
| C#CC(=O)NOCS.C=O | 84.1 ± 0.7 | 20.6 ± 0.7 | loss of formaldehyde |